Calculated reactions (gas phase, electronic energies; closed-shell steps only; from a machine-learned potential)

# C#C/C(S)=C(\C)C(F)(F)Br
- Br.C#CC(=S)C(C)=C(F)F: barrier 1.15 ± 0.03 eV  (loss of hydrogen bromide)
- C#CC(=S)/C(C)=C(/F)Br.F: barrier 1.86 ± 0.03 eV  (loss of hydrogen fluoride)
- C#CC(=S)C(C)C(F)(F)Br: barrier 2.56 ± 0.03 eV  ([1,3] hydrogen shift)
- C=C1S/C1=C(/C)C(F)(F)Br: barrier 2.64 ± 0.03 eV


# C#C[C@](C)(N)[C@@H]1CS1
- C=CSC=C=C(C)N: barrier 2.16 ± 0.02 eV
- C#CC(C)(N)/C=C\S: barrier 2.61 ± 0.09 eV
- C[C@]1(N)C2=CSC[C@H]21: barrier 2.66 ± 0.09 eV
- C#CC(C)(N)C(=C)S: barrier 2.68 ± 0.09 eV
- C#CC(=C)C1CS1.N: barrier 3.11 ± 0.03 eV  (loss of ammonia)
- C#CC(C)(N)C1[CH-][SH+]1: barrier 3.21 ± 0.03 eV  ([1,2] hydrogen shift)


# CN(N)CC(C)(C)N
- C=NCC(C)(C)N.N: barrier 2.85 ± 0.09 eV  (loss of ammonia)
- C=C(C)CN(C)N.N: barrier 3.06 ± 0.02 eV  (loss of ammonia)
- CC(C)=N.CN(C)N: barrier 4.40 ± 0.02 eV
- CC(CN)CN(C)N: barrier 5.20 ± 0.03 eV


# CC[C@]1(F)C[C@@]1(N)[C@@H](C)Cl
- C=C[C@]1(N)C[C@@]1(F)CC.Cl: barrier 2.36 ± 0.03 eV  (loss of hydrogen chloride)
- CC[C@@](C)(F)C(=N)[C@@H](C)Cl: barrier 2.51 ± 0.03 eV
- CCC1=C[C@@]1(N)[C@@H](C)Cl.F: barrier 3.29 ± 0.03 eV  (loss of hydrogen fluoride)
- CCC1(F)CC1=N.CCCl: barrier 5.18 ± 0.03 eV